[1,6] hydrogen shift, calculated (gas phase, no zero-point energy; closed-shell steps only)

(barrier, reaction energy; kcal/mol)
- O=P([O-])(O)OCB(O)O → O=[B-](O)COP(=O)(O)O: 6.7 ± 0.6, 6.2 ± 0.6
- NC(=O)COP(=O)([O-])O → N=C([O-])COP(=O)(O)O: 28.6 ± 0.6, 28.3 ± 0.6
- CC(N)C#CS/C=C\O → CC(N)C=C=[S+]/C=C\[O-]: 32.1 ± 0.7, 17.3 ± 0.6
- C#CCOP(=O)([O-])O → [C-]#CCOP(=O)(O)O: 35.5 ± 0.6, 27.9 ± 0.6
- CCC(O)OC(=C=C=S)NO → CCC(O)OC(=C=C=[SH+])N[O-]: 35.7 ± 0.8, 12.2 ± 0.8
- CC(N)C#CS/C=C\O → CC(N)=C=[C-]/[S+]=C\CO: 52.6 ± 0.6, 35.3 ± 0.7
- C=C(C)COP(=O)([O-])O → [CH-]=C(C)COP(=O)(O)O: 60.8 ± 0.6, 57.3 ± 0.6
- CN[C@H](N=N)[C@H]1NC1=N → CN[C@H](N=[N-])[C@H]1NC1=[NH2+]: 66.7 ± 2.1, 35.8 ± 2.1
- N#CC(=S)C1=CCCO1 → N=C=C([S-])C1=[O+]CC=C1: 68.3 ± 0.6, 31.9 ± 0.6